Calculated reactions, lowest barriers found (gas phase, no zero-point energy; relative to separate molecules; from a machine-learned potential, ±2 kJ/mol)

reaction, barrier, reaction energy (kJ/mol)
CC(N)=O.O=C=S>>CC(=N)OC(O)=S  130  114
CC(N)=O.O=C=S>>CC1(N)OC(=O)S1  140  70
CC(N)=O.O=C=S>>CC(=O)SC(N)=O  178  39
CC(N)=O.O=C=S>>CC1(N)OC(=S)O1  178  126
CC(N)=O.O=C=S>>CC(=O)NC(=O)S  210  21
CC(N)=O.O=C=S>>CC(=O)NC(O)=S  248  22